Calculated reactions (gas phase, no zero-point energy; products apart; closed-shell steps only; from a machine-learned potential)

N1[BH:1][C@H]2O[C@@H:2]1[S:3]2>>[NH+]1=[CH:2]OC2[BH-:1]1[S:3]2
broken C2–S3; formed B1–S3
energy change -134 ± 2 kJ/mol   barrier 29 ± 2 kJ/mol

B1N[C@@H:1]2[O:2][C@H:3]1[S:4]2>>B(N[CH:1]=[S:4])[CH:3]=[O:2]
broken C1–O2, C3–S4
energy change -101 ± 2 kJ/mol   barrier 72 ± 9 kJ/mol

N1[BH:1][C@@H]2S[C@H:2]1[O:3]2>>[NH+]1=[CH:2]SC2[BH-:1]1[O:3]2
broken C2–O3; formed B1–O3
energy change -125 ± 2 kJ/mol   barrier 88 ± 2 kJ/mol

C#[C:1]C(=O)C(Br)(CCC)O[NH2:2]>>[CH-]=[C:1]1C(=O)C(Br)(CCC)O[NH2+:2]1
formed C1–N2
energy change +133 ± 3 kJ/mol   barrier 146 ± 3 kJ/mol

C#CC(=O)[C:1](ON)([Br:2])[CH2:3]CC>>C#CC(=O)/[C:1](ON)=[CH:3]/CC.[BrH:2]
broken C1–Br2, C3–H4; formed Br2–H4
energy change +71 ± 3 kJ/mol   barrier 163 ± 3 kJ/mol

NOC(Br)(CC[CH3:3])C(C#[CH:1])=[O:2]>>NOC1(Br)CC[CH2:3][CH:1]=C=C1[OH:2]
broken C3–H4; formed C1–C3, O2–H4
energy change -12 ± 3 kJ/mol   barrier 350 ± 3 kJ/mol

CC#C[C:1]1(C(C)(F)Cl)[CH2:2][CH2:3]1>>CC#C[C@H:1]([C@](C)(F)Cl)[CH:3]=[CH2:2]
broken C1–C2, C3–H4; formed C1–H4
energy change -8 ± 3 kJ/mol   barrier 279 ± 3 kJ/mol

C[C:1]#C[C:2]1([C:3](F)(Cl)[CH3:4])CC1>>C[CH:1]=C=[C:2]1CC1.F[C:3](Cl)=[CH2:4]
broken C2–C3, C4–H5; formed C1–H5
energy change +191 ± 3 kJ/mol   barrier 332 ± 3 kJ/mol

CC(F)(Cl)C1([C:2]#[C:1]C)C[CH2:3]1>>C[C@@](F)(Cl)[C@@]12C[C@H:3]1/[C:2]2=[CH:1]/C
broken C3–H4; formed C1–H4, C2–C3
energy change +63 ± 3 kJ/mol   barrier 387 ± 9 kJ/mol